[R]C(=N)CP(C)C: computed barriers against R (electronic energies, gas phase; closed-shell steps only; lowest routes found; ±0.6 kcal/mol)

R = tert-butyl: CP(C)CC(=N)C(C)(C)C → CC(C)(C)C#N.CP(C)C

barrier, kcal/mol
CP(C)CC(=N)C(F)F → CP(C)C.N#CC(F)F: 92.6
CP(C)CC(=N)C(C)(C)C → CC(C)(C)C#N.CP(C)C: 96.3
C=C(C)C(=N)CP(C)C → C=C(C)C#N.CP(C)C: 99.3
CP(C)CC=N → C#N.CP(C)C: 100.5
CP(C)CC(=N)C(N)=O → CP(C)C.N#CC(N)=O: 103.3